Computed activation energies (gas phase, no zero-point energy; relative to separate molecules; from a machine-learned potential, ±0.8 kcal/mol)

product, barrier (kcal/mol)

# CC1=NCN1O.COC1=CC#[PH]1
COC1=CC(ON2CN=C2C)P1	8.9
COC1=CC#P1C1(C)NCN1O	65.5